Loss of ethylene, calculated barrier and reaction energy (gas phase, electronic energies; products apart; closed-shell steps only; machine-learned potential)

(barrier, reaction energy; kcal/mol)
- C=C(NCC)C(C)(N)S → C=C.CC(=N)C(C)(N)S: 57.0 ± 0.7, 16.3 ± 0.6
- CCOC(C)(Cl)NN(C)C → C=C.CN(C)NC(C)(O)Cl: 72.3 ± 0.7, 14.2 ± 0.7
- CCC(C)(O)N=S → C/C(O)=N\S.C=C: 33.9 ± 2.1, 3.9 ± 2.1
- CCO/C(=C\Br)OC → C=C.CO/C(O)=C/Br: 64.0 ± 0.6, 15.8 ± 0.6
- C#CC(S)(S)CC → C=C.C=C=C(S)S: 58.1 ± 0.5, 23.0 ± 0.5
- C=CC(CC)OC/C=C/C(=C)C → C=C.C=C(C)/C=C/CO/C=C/C: 61.2 ± 0.5, 23.6 ± 0.5